Computed reactions, easiest found (gas phase, no zero-point energy; reactants and products apart; from a machine-learned potential)

reaction, barrier, reaction energy (kJ/mol)
CCC1(C)NN=C1C >> CC/C(C)=C(\C)N=N  153 ± 2  -12 ± 2
CCC1(C)NN=C1C >> CC/C(C)=C(/C)N=N  179 ± 2  -11 ± 2
CCC1(C)NN=C1C >> CCC1(C)N=[NH+][C-]1C  289 ± 2  +121 ± 2
O=C1OC1(Cl)Cl.OC1COP1 >> O[C@H]1COP1O[C@H]1OC1(Cl)Cl  154 ± 3  -138 ± 3
O=C1OC1(Cl)Cl.OC1COP1 >> O[C@]1(O[C@H]2COP2)OC1(Cl)Cl  164 ± 3  -59 ± 3
CCCC/C(S)=C/C(N)P >> CCCCC(=S)/C=C/N.P  131 ± 3  +39 ± 3
CCCC/C(S)=C/C(N)P >> CCCC.NC(P)C=C=S  310 ± 3  +108 ± 3
CCCC/C(S)=C/C(N)P >> CCCC[C@H](S)[C@@H]1N[C@H]1P  336 ± 3  +43 ± 3
C[C@H]1C2=C(C#CCl)[C@@H]21 >> CC1=CC(C#CCl)=C1  196 ± 2  -69 ± 2
C=NCC(C)CB(C)O >> CB1CC(C)CNCO1  178 ± 3  -23 ± 3
C=NCC(C)CB(C)O >> C/C=C/B(C)O.C=NC  224 ± 3  +102 ± 3
C=NCC(C)CB(C)O >> C=CCB(C)O.C=NC  255 ± 3  +111 ± 3
C=NCC(C)CB(C)O >> [CH]NCC(C)CB(C)O  357 ± 3  +151 ± 3
C=NCC(C)CB(C)O >> [C-]#[N+]CC(C)CB(C)O.[H][H]  401 ± 3  +129 ± 3
C1=NC=NCC1.O=C1CCSN1 >> C1=NCCC(OC2=NSCC2)N1  38 ± 4  -83 ± 4
C1=NC=NCC1.O=C1CCSN1 >> C1=NCCCN1.O=c1ccs[nH]1  188 ± 4  -40 ± 4
C1=NC=NCC1.O=C1CCSN1 >> C1=NCC[C@H](O[C@H]2CCSN2)N=1  319 ± 4  +124 ± 4
C1=NC=NCC1.O=C1CCSN1 >> O[C@]1([C@@H]2CCN=C=N2)CCSN1  320 ± 4  +93 ± 4
C[C@]1(OC=C=S)O[C@H]2ON21 >> C/C(=N/OC=O)OC=C=S  98 ± 3  -158 ± 3
C[C@]1(OC=C=S)O[C@H]2ON21 >> CC1(OC=C=S)NC(=O)O1  154 ± 9  -337 ± 3
C1=C2CCON12 >> C=C1C=N1.C=O  27 ± 2  -100 ± 2
C1=C2CCON12 >> C1=NC12CCO2  62 ± 2  -203 ± 2